Calculated reactions, lowest barriers found (gas phase, no zero-point energy; reactants and products apart; closed-shell steps only; machine-learned potential)

Reactant: COC1=C=C(C)NCO1
Product: C=[NH+]C(C)=C=C([O-])OC
Reaction energy: 0.32 ± 0.03 eV
Barrier: 0.79 ± 0.03 eV

Reactant: COC1=C=C(C)NCO1
Product: C=O.COC#CC(C)=N
Reaction energy: 0.85 ± 0.03 eV
Barrier: 1.65 ± 0.03 eV

Reactant: COC1=C=C(C)NCO1
Product: COC=C=C(C)NC=O
Reaction energy: -1.09 ± 0.03 eV
Barrier: 2.24 ± 0.03 eV

Reactant: COC1=C=C(C)NCO1
Product: COC1=C2C(C)N2CO1
Reaction energy: 0.81 ± 0.03 eV
Barrier: 3.06 ± 0.04 eV


Reactant: ON1N=CN1OP.S=C1CCNS1
Product: PON1C=NN1OSC1CCNS1
Reaction energy: 0.18 ± 0.04 eV
Barrier: 2.60 ± 0.10 eV